[1,5] hydrogen shift, calculated barrier and reaction energy (gas phase, electronic energies; closed-shell steps only; ±0.6 kcal/mol)

barrier, reaction energy in kcal/mol
COC(=O)c1ccn[nH]1>>COC(=O)c1cc[nH]n1  54  +2
N#CCc1ccn[nH]1>>N#CCc1cc[nH]n1  50  -2
Cc1cc(C(F)F)n[nH]1>>C=C1C=C(C(F)F)NN1  111  +35
CCc1cc(CO)n[nH]1>>CCC1C=C(CO)N=N1  53  +28
Cc1cc(C2CO2)[nH]n1>>Cc1cc(C2CO2)n[nH]1  50  0
C=CCc1cc(O)[nH]n1>>C=CCC1=CC(O)N=N1  59  +30
C=N/C(C)=C(/[SiH3])S>>C/N=C(/C)C([SiH3])=S  27  +2
CC(C)(C)c1cc(-c2cccs2)n[nH]1>>CC(C)(C)C1C=C(c2cccs2)N=N1  54  +26
FC(F)c1cc(C(F)(F)F)[nH]n1>>FC(F)C1=CC(C(F)(F)F)N=N1  58  +29
c1cc(C2CC2)n[nH]1>>c1cc(C2CC2)[nH]n1  50  +1
N#Cc1cc(N)n[nH]1>>N#CC1C=C(N)N=N1  56  +29
CC(C)(C)c1cc(-c2cccs2)n[nH]1>>CC(C)(C)c1cc(-c2cccs2)[nH]n1  50  +1
CSCC(=N)[O-]>>[CH2-]SCC(N)=O  20  +20
Cc1cc[nH]n1>>CC1=CCN=N1  54  +26
Fc1cc(CCl)n[nH]1>>FC1C=C(CCl)N=N1  58  +29
CC#Cc1cc(C2CC2)[nH]n1>>C=C=C=C1C=C(C2CC2)NN1  70  +39
COC(=O)c1cc(C(F)(F)F)[nH]n1>>COC(=O)c1cc(C(F)(F)F)n[nH]1  52  -4
OC=C=C=C(O)Cl>>O=C(Cl)C#CCO  44  -21
CC(=O)Oc1cc(F)n[nH]1>>CC(=O)OC1C=C(F)N=N1  55  +30
O=C(O)c1ccn[nH]1>>O=C(O)c1cc[nH]n1  54  +1
CC#Cc1cc(COC)n[nH]1>>CC#CC1C=C(COC)N=N1  57  +33
COc1ccc(-c2ccn[nH]2)cc1>>COc1ccc(C2C=CN=N2)cc1  55  +32
N#CCc1cc([SiH3])n[nH]1>>N#CCc1cc([SiH3])[nH]n1  51  -3
CN(C)c1cc(P(C)C)n[nH]1>>CN(C)c1cc(P(C)C)[nH]n1  46  -4
FC(F)c1ccn[nH]1>>FC(F)C1C=CN=N1  58  +27